Calculated relative energies of isomers, kcal/mol (gas phase, no zero-point energy; best shapes found)

CC/C(N)=N/N(CN)CO  0
CCC1(N)NN(CN)CO1  5 ± 1
C/C=C(\N)NN(CN)CO  17 ± 1

COCC(=O)C=C=NC(C)Cl  0
COCC(=O)[C@@H]1[C]N[C@@H](Cl)C1  12 ± 1
COCC(=O)C#CNC(C)Cl  15 ± 1
COCC(O)=C=C=NC(C)Cl  20 ± 1
CO/C=C(\[O-])C=C=[NH+]C(C)Cl  47 ± 2